Easiest reactions found, calculated (electronic energies, gas phase; closed-shell steps only; ±3 kJ/mol)

Reactant: C[C@@H]1C[C@H](O)SC(=C=O)C1=O
Product: CC(/C=C/O)C(=O)C(S)=C=O
Barrier: 238 kJ/mol
Reaction energy: 69 kJ/mol

Reactant: C[C@@H]1C[C@H](O)SC(=C=O)C1=O
Product: CC(/C=C/O)C(=O)C(=S)C=O
Barrier: 270 kJ/mol
Reaction energy: 94 kJ/mol

Reactant: C[C@@H]1C[C@H](O)SC(=C=O)C1=O
Product: CC(=C=O)CC(O)SC=C=O
Barrier: 317 kJ/mol
Reaction energy: 106 kJ/mol

Reactant: C[C@@H]1C[C@H](O)SC(=C=O)C1=O
Product: CC(C)C(=O)C(=C=O)SC=O
Barrier: 378 kJ/mol
Reaction energy: -3 kJ/mol